Isomers by computed energy, kcal/mol (electronic energies, gas phase; best shapes found; ±0.6 kcal/mol)

| isomer | energy |
|---|---|
| O=C1SCCC[SiH]1Br | 0.0 |
| O=C1[SiH2]C(Br)CCS1 | 36.1 |
| O=C=[SiH]C(Br)CCS | 66.8 |
| OC1=[SiH]C(Br)CCS1 | 68.8 |